Computed reactions and their energies (electronic energies, gas phase; reactants and products apart; closed-shell steps only; ±0.8 kcal/mol)

reactant: C[C:3](=O)[O:2]C(C[SiH3])=[O:1].C[P:5](C)[CH3:4]
product: C[C:3](=O)[CH3:4].C[P:5](C)[O:1]C(C[SiH3])=[O:2]
bonds: broken O2-C3, C4-P5; formed O1-P5, C3-C4
reaction energy: -9 kcal/mol

* * *

reactant: CC(=O)O[C:1](C)=[O:2].CP(C)[CH3:3]
product: CC(=O)O[C:1](C)([OH:2])[CH2:3]P(C)C
bonds: broken C3-H4; formed C1-C3, O2-H4
reaction energy: -11 kcal/mol

reactant: CC(=O)[O:2][C:1](C)=O.C[P:4](C)[CH3:3]
product: CC(=O)[O:2][P:4](C)C.C[C:1](=O)[CH3:3]
bonds: broken C1-O2, C3-P4; formed C1-C3, O2-P4
reaction energy: -9 kcal/mol

* * *

reactant: CC(=O)OC(=O)C[OH:1].C[P:2](C)[CH3:3]
product: CC(=O)OC(=O)C[O:1][P:2](C)C.[CH4:3]
bonds: broken O1-H4, P2-C3; formed O1-P2, H4-C3
reaction energy: -8 kcal/mol